Loss of propene: 6 computed examples (electronic energies, gas phase; products apart; closed-shell steps only; machine-learned potential)

reaction energy, barrier in kJ/mol
- C=CCC(N)SC → C=CC.CSC=N: 63 ± 2, 221 ± 2
- C=CCC1CCOC1 → C1=COCC1.C=CC: 82 ± 1, 247 ± 2
- C=CCC1[BH2-][S+]1C → C=CC.C[S+]1[BH-]=C1: 144 ± 2, 276 ± 2
- CC(=C=O)C(C)(F)C(C)C → C/C(F)=C(\C)C=O.C=CC: 91 ± 3, 291 ± 3
- CCCOC(O)(F)C(N)=O → C=CC.NC(=O)C(O)(O)F: 64 ± 3, 298 ± 3
- CCCN1COCC=N1 → C1=NNCOC1.C=CC: 89 ± 3, 351 ± 3